Calculated barriers (gas phase, no zero-point energy; closed-shell steps only; from a machine-learned potential, ±0.6 kcal/mol)

Reactant: C[C@@H](O)[C@@H](C)CSP
Product: C[C@@H](CS)[C@@H](C)OP
Barrier: 60 kcal/mol

Reactant: C[C@@H](O)[C@@H](C)CSP
Product: C=CC(C)CSP.O
Barrier: 70 kcal/mol

Reactant: C[C@@H](O)[C@@H](C)CSP
Product: C/C=C(\C)CSP.O
Barrier: 73 kcal/mol

Reactant: C[C@@H](O)[C@@H](C)CSP
Product: C.CC(C=O)CSP
Barrier: 91 kcal/mol

Reactant: C[C@@H](O)[C@@H](C)CSP
Product: CC=O.CCCSP
Barrier: 91 kcal/mol

* * *

Reactant: C=C(C)NC(Cl)C=O
Product: C=C(C)/N=C/C=O.Cl
Barrier: 31 kcal/mol

Reactant: C=C(C)NC(Cl)C=O
Product: C=C1C[C@@H](O)[C@H](Cl)N1
Barrier: 41 kcal/mol

Reactant: C=C(C)NC(Cl)C=O
Product: CC(C)=[NH+]/C(Cl)=C\[O-]
Barrier: 42 kcal/mol

Reactant: C=C(C)NC(Cl)C=O
Product: C=C(C)NCC(=O)Cl
Barrier: 42 kcal/mol

Reactant: C=C(C)NC(Cl)C=O
Product: CC1=N[C@@H](Cl)[C@H](O)C1
Barrier: 59 kcal/mol

Reactant: C=C(C)NC(Cl)C=O
Product: CC1=N[C@@H](Cl)[C@@H](O)C1
Barrier: 59 kcal/mol

Reactant: C=C(C)NC(Cl)C=O
Product: C=C1COCC(Cl)N1
Barrier: 74 kcal/mol

Reactant: C=C(C)NC(Cl)C=O
Product: C=C(C)N/C(Cl)=C\O
Barrier: 75 kcal/mol

* * *

Reactant: NC1=CC1[SiH2]CCl
Product: N[C]/C=C\[SiH2]CCl
Barrier: 20 kcal/mol

Reactant: NC1=CC1[SiH2]CCl
Product: N[C@@]12C[C@@H]1[SiH2][CH-][Cl+]2
Barrier: 42 kcal/mol

Reactant: NC1=CC1[SiH2]CCl
Product: [NH2+]=C1CC1[SiH-]CCl
Barrier: 49 kcal/mol

Reactant: NC1=CC1[SiH2]CCl
Product: C[Si@@H](Cl)[C@@H]1C=C1N
Barrier: 57 kcal/mol

Reactant: NC1=CC1[SiH2]CCl
Product: N=C1C=C1.[SiH3]CCl
Barrier: 70 kcal/mol

Reactant: NC1=CC1[SiH2]CCl
Product: N=C=CC[SiH2]CCl
Barrier: 72 kcal/mol

* * *

Reactant: CC1(O)C=CONC1
Product: C/C(O)=C/C=O.C=N
Barrier: 29 kcal/mol

Reactant: CC1(O)C=CONC1
Product: C=C1C=CONC1.O
Barrier: 65 kcal/mol

Reactant: CC1(O)C=CONC1
Product: C[C@@]12CNO[C@@H](C1)O2
Barrier: 74 kcal/mol

* * *

Reactant: CC[SiH2]C(CC)(CO)NN
Product: CC[SiH-]C(CC)(CO)[NH2+]N
Barrier: 65 kcal/mol

Reactant: CC[SiH2]C(CC)(CO)NN
Product: CC[SiH2]/C(=C/O)CC.NN
Barrier: 76 kcal/mol

Reactant: CC[SiH2]C(CC)(CO)NN
Product: C=O.CC[SiH2]C(CC)NN
Barrier: 94 kcal/mol

Reactant: CC[SiH2]C(CC)(CO)NN
Product: CC.CC[SiH2]/C(CO)=N\N
Barrier: 97 kcal/mol

* * *

Reactant: N#C[C@@]1(ON)C2=C[C@@H]21
Product: N#C[C@@]12O[NH2+][C@H]3[C-]1[C@H]32
Barrier: 6 kcal/mol

Reactant: N#C[C@@]1(ON)C2=C[C@@H]21
Product: N#CC1=C2CC12.N=O
Barrier: 35 kcal/mol

Reactant: N#C[C@@]1(ON)C2=C[C@@H]21
Product: N#CC(ON)=C1C=C1
Barrier: 38 kcal/mol